Calculated reactions (electronic energies, gas phase; relative to separate molecules; from a machine-learned potential, ±1.2 kcal/mol)

Reactant: C1=CCC=C1.O=C(Cl)COc1ccccc1
Product: O=C(Cl)COC1=CC=C[C@@H]2[C@H]1[C@H]1C=C[C@@H]2C1
Barrier: 33.9 kcal/mol